Hydrogen transfer between molecules, calculated (gas phase, electronic energies; relative to separate molecules; products in contact; closed-shell steps only; machine-learned potential)

barrier, reaction energy in kcal/mol
C1=CSC=NO1.N[C@H]1N[C@H]1CS | C1=CSC=[NH+]O1.N[C@H]1N[C@H]1C[S-] | 46.1 ± 2.2 | 45.0 ± 2.2
C=C=NCCN.CN(O)SS | C=C[N-]CCN.C=[N+](O)SS | 63.0 ± 2.1 | 50.0 ± 2.2
NC(=O)CO.[CH2-][S+](C)C | C[S+](C)C.N/C([O-])=C/O | 20.4 ± 0.6 | 10.3 ± 0.6
C=C(N)NO.CC1=C(N)C1=S | C/C(N)=[NH+]/O.CC1=C([S-])C1=N | 17.6 ± 0.8 | 6.0 ± 0.8
CC(N)=C=C=S.FC1(F)CNO1 | C/C(N)=C\C#[S+].FC1(F)C[N-]O1 | 27.2 ± 2.2 | 26.5 ± 2.2
C/C=C/C#CS.N=CC(O)CO | C/C=C/C#C[S-].[NH2+]=CC(O)CO | 3.0 ± 0.8 | 0.7 ± 0.8
C1=CSC=NO1.N[C@H]1N[C@H]1CS | C1=NOCC=[S+]1.N[C@H]1N[C@H]1C[S-] | 50.1 ± 2.2 | 44.3 ± 2.2